Lowest calculated barriers found (gas phase, electronic energies; relative to separate molecules; products apart, ions in contact; closed-shell steps only; from a machine-learned potential)

reaction, reaction energy, barrier (kJ/mol)
CN(C)C.N#CCS >> CN(C)C.N=C=CS  99 ± 2  116 ± 2
CN(C)C.COC(=O)CS >> COC(CS)(OC)N(C)C  38 ± 3  284 ± 3
CN(C)C.COC(=O)CS >> C=C([O-])OC.C=[N+](C)C.S  286 ± 9  327 ± 9
CN(C)C.COC(=O)CS >> CN(C)CC(=O)CS.CO  48 ± 3  339 ± 3
CN(C)C.SCS >> CNC.CSCS  -17 ± 2  267 ± 2
CN(C)C.C[Si](C)(C)CS >> CN(C)C.CS[Si](C)(C)C  -66 ± 3  202 ± 3
CN(C)C.C[Si](C)(C)CS >> C.C[N+](C)(C)[Si](C)(C)[CH-]S  120 ± 3  306 ± 3
CCS.CP(C)C >> C.CCSP(C)C  -57 ± 2  311 ± 2
CCS.CP(C)C >> CCCP(C)C.S  -6 ± 2  403 ± 9
CP(C)C.N#CCCS >> C/C(CCS)=N\P(C)C  -43 ± 3  370 ± 3